Lowest calculated barriers found (electronic energies, gas phase; products apart, ions in contact; closed-shell steps only; ±3 kJ/mol)

C[Si](C)(Cl)CC1CCC1
1. C=CCCC[Si](C)(C)Cl; reaction energy -10 kJ/mol, barrier 317 kJ/mol
2. C[Si](C)=CC1CCC1.Cl; reaction energy 335 kJ/mol, barrier 335 kJ/mol  (loss of hydrogen chloride)
3. C=C1CCC1.C[SiH](C)Cl; reaction energy 143 kJ/mol, barrier 336 kJ/mol
4. C=[Si](C)CC1CCC1.Cl; reaction energy 339 kJ/mol, barrier 339 kJ/mol  (loss of hydrogen chloride)
5. CCC/C=C/[Si](C)(C)Cl; reaction energy -23 kJ/mol, barrier 373 kJ/mol
6. C.C/[Si](Cl)=C\C1CCC1; reaction energy 229 kJ/mol, barrier 400 kJ/mol  (loss of methane)

* * *

C[C@@H]1CC[C@]2(C)C(=O)C[C@H]12
1. C=C1CC[C@@H](C)[C@H]1CC=O; reaction energy 31 kJ/mol, barrier 324 kJ/mol
2. C[C@@H]1CC[C@]2(C)C(O)=C[C@H]12; reaction energy 58 kJ/mol, barrier 354 kJ/mol
3. CC1=C(CC=O)C(C)CC1; reaction energy 7 kJ/mol, barrier 433 kJ/mol

* * *

C=C1C[C@@](N)(Br)[C@@H](F)CO1
1. C=C1CC(=[NH2+])C(F)CO1.[Br-]; reaction energy 43 kJ/mol, barrier 91 kJ/mol  (dissociation)
2. C=C1CC(N)(Br)C=CO1.F; reaction energy 51 kJ/mol, barrier 289 kJ/mol  (loss of hydrogen fluoride)
3. Br.C=C1C=C(N)C(F)CO1; reaction energy 60 kJ/mol, barrier 308 kJ/mol  (loss of hydrogen bromide)
4. C=C=C[C@@](N)(Br)[C@@H](F)CO; reaction energy 109 kJ/mol, barrier 336 kJ/mol
5. C#CC[C@@](N)(Br)[C@@H](F)CO; reaction energy 108 kJ/mol, barrier 363 kJ/mol